Computed reactant, transition state and product (gas phase, no zero-point energy; from a machine-learned potential, ±0.6 kcal/mol)

CC/C=C(/C)C(N)=C=N → CC/C=C(/C)C(=N)[C]N ([1,4] hydrogen shift)

Reactant (Å):
C 2.111 -0.594 1.917
C 1.571 -1.095 0.578
C 1.196 0.032 -0.338
C -0.014 0.467 -0.735
C -0.113 1.582 -1.742
C -1.307 -0.038 -0.249
N -1.384 -0.793 0.965
C -2.405 0.192 -0.951
N -3.447 0.497 -1.535
H 2.931 0.109 1.768
H 2.478 -1.418 2.527
H 1.335 -0.074 2.480
H 0.730 -1.761 0.739
H 2.355 -1.674 0.082
H 2.042 0.573 -0.752
H -0.671 2.428 -1.340
H -0.638 1.250 -2.640
H 0.877 1.921 -2.037
H -0.971 -0.262 1.723
H -2.345 -0.983 1.208
H -3.767 -0.200 -2.207

Transition state (Å), 39.3 kcal/mol above it:
C 1.905 -0.560 2.012
C 1.570 -1.038 0.597
C 1.334 0.106 -0.340
C 0.162 0.562 -0.811
C 0.076 1.686 -1.803
C -1.130 -0.032 -0.459
N -1.492 -0.497 0.689
C -2.248 -0.192 -1.493
N -3.314 -0.289 -0.760
H 2.779 0.090 2.004
H 2.116 -1.403 2.669
H 1.084 0.013 2.444
H 0.707 -1.703 0.619
H 2.408 -1.625 0.220
H 2.229 0.612 -0.692
H -0.473 2.531 -1.386
H -0.466 1.355 -2.688
H 1.069 2.025 -2.088
H -0.897 -0.423 1.500
H -2.695 -0.520 0.479
H -4.161 -0.541 -1.252

Product (Å), at 17.1 kcal/mol:
C 2.191 -0.679 1.907
C 1.640 -1.075 0.538
C 1.309 0.120 -0.301
C 0.096 0.548 -0.675
C -0.097 1.734 -1.575
C -1.158 -0.140 -0.276
N -1.477 -0.497 0.918
C -2.100 -0.492 -1.382
N -3.324 -0.288 -0.993
H 3.072 -0.045 1.804
H 2.473 -1.557 2.486
H 1.451 -0.118 2.479
H 0.766 -1.714 0.655
H 2.396 -1.665 0.014
H 2.162 0.695 -0.655
H -0.681 2.510 -1.076
H -0.645 1.441 -2.472
H 0.858 2.160 -1.872
H -0.730 -0.256 1.567
H -3.542 0.024 -0.045
H -4.096 -0.549 -1.584

Changing bonds at start, saddle and product (Å; atoms numbered as listed): N7–H20 1.01, 1.22, 2.34; N9–H20 3.31, 1.40, 1.02